Computed reactions, easiest found (electronic energies, gas phase; reactants and products apart)

Reactions of CC=C=C=CCl.F/C=C\C(=S)S
1. CC=C=C1[C@@H](F)C=C(S)S[C@@H]1Cl; Ea = 21.8 ± 0.8 kcal/mol   energy change -45.6 ± 0.8 kcal/mol  ([4+2] cycloaddition)
2. C[C@@H]1C#C[C@@H](Cl)S[C@]1(S)/C=C\F; Ea = 27.1 ± 0.8 kcal/mol   energy change -1.4 ± 0.8 kcal/mol  ([4+2] cycloaddition)
3. CC=C=CC(Cl)SC(=S)/C=C\F; Ea = 27.3 ± 0.8 kcal/mol   energy change -30.3 ± 0.8 kcal/mol  (addition)
4. C=CC(=C=CCl)SC(S)/C=C\F; Ea = 30.5 ± 0.8 kcal/mol   energy change -20.4 ± 0.8 kcal/mol  (addition)
5. CC(C#CCCl)SC(=S)/C=C\F; Ea = 35.6 ± 0.8 kcal/mol   energy change -30.6 ± 0.8 kcal/mol  (addition)
Reactions of CCS[C@@H]1C(=N)C=CC[C@@H]1N
1. CCS/C=C(N)/C=C\CC=N; Ea = 51.2 ± 0.8 kcal/mol   energy change +17.9 ± 0.8 kcal/mol
2. CCS[C@@H]1C(=N)[C@H]2CC[C@@H]1N2; Ea = 75.1 ± 2.2 kcal/mol   energy change +2.8 ± 0.8 kcal/mol
3. C=CC=C=N.CCS/C=C\N; Ea = 78.6 ± 0.8 kcal/mol   energy change +50.3 ± 0.8 kcal/mol  (retro-[4+2] cycloaddition)
4. CCSCC(=N)/C=C\CC=N; Ea = 100.9 ± 0.8 kcal/mol   energy change +22.1 ± 0.8 kcal/mol
5. CCSCC(N)C/C=C\C#N; Ea = 102.4 ± 0.8 kcal/mol   energy change +7.5 ± 0.8 kcal/mol
6. C/C=C\C(=N)C(C=N)SCC; Ea = 103.5 ± 0.8 kcal/mol   energy change +21.0 ± 0.8 kcal/mol
Reactions of C=CB[C@@H](CO)[C@H](C)O
1. C=CBO.C=CC(C)O; Ea = 27.3 ± 0.6 kcal/mol   energy change -18.9 ± 0.6 kcal/mol
2. C=CBOCCC(C)O; Ea = 65.4 ± 0.6 kcal/mol   energy change -33.1 ± 0.6 kcal/mol